Calculated reactions (gas phase, electronic energies; relative to separate molecules; products apart, ions in contact; closed-shell steps only)

OB[C@@H]1NC[C@@:1](O)([SH:2])[O:3]1>>OBC(NC[C:1](O)=[S:2])[OH:3]
broken C1-O3, S2-H4; formed O3-H4
Ea = 145 ± 3 kJ/mol   reaction energy -12 ± 3 kJ/mol

OB[C@@H]1NC[C@@:1]([OH:2])([SH:3])O1>>OBC1NC[C:1](=[O:2])O1.[SH2:3]
broken C1-S3, O2-H4; formed S3-H4
Ea = 147 ± 3 kJ/mol   reaction energy -6 ± 3 kJ/mol

OB[C@@H:1]1NC[C@@:2](O)([SH:3])[O:4]1>>OB[CH:1](NC[C:2](O)=[O:4])[SH:3]
broken C1-O4, C2-S3; formed C1-S3
Ea = 160 ± 3 kJ/mol   reaction energy -72 ± 3 kJ/mol

OB[C@@H]1NC[C@:1](S)([OH:2])[O:3]1>>OBC(NC[C:1](S)=[O:2])[OH:3]
broken C1-O3, O2-H4; formed O3-H4
Ea = 168 ± 3 kJ/mol   reaction energy -21 ± 3 kJ/mol

C1(=[S:2])[NH:3][O:4]1.C=C(O)[BH:1]CC>>C=C(O)[BH-:1](CC)[S+:2]1C(=[O:4])[NH:3]1
broken N3-O4; formed B1-S2, S2-N3
Ea = -9 ± 3 kJ/mol   reaction energy -201 ± 3 kJ/mol

C[C:3](C)(N=[S:4])[S:2][CH3:1]>>C[C:3](C)=N[SH:4].[CH2:1]=[S:2]
broken C1-H5, S2-C3; formed S4-H5
Ea = 109 ± 9 kJ/mol   reaction energy +30 ± 9 kJ/mol

C[S:1][C:2](C)(C)[N:3]=S>>C[S:1][N+:3]([S-])=[C:2](C)C
broken S1-C2; formed S1-N3
Ea = 122 ± 9 kJ/mol   reaction energy -14 ± 9 kJ/mol

C[S:1][C:2](C)(C)N=[S:3]>>C[S:1][S:3]N=[C:2](C)C
broken S1-C2; formed S1-S3
Ea = 150 ± 9 kJ/mol   reaction energy -113 ± 9 kJ/mol

C[C@:1]1([N:2]=S)O[C@H](CS)[CH2:3]1>>C[C:1]1=[N+:2]([S-])[CH2:3]C(CS)O1
broken C1-C3; formed N2-C3
Ea = 145 ± 9 kJ/mol   reaction energy -136 ± 9 kJ/mol

C[C@@:1]1(N=[S:2])C[C@@H:3](CS)[O:4]1>>C/[C:1](C[C:3](CS)=[O:4])=N/[SH:2]
broken C1-O4, C3-H5; formed S2-H5
Ea = 159 ± 9 kJ/mol   reaction energy -142 ± 9 kJ/mol

C[C@@:1]1(N=[S:2])C[C@@H](CS)[O:3]1>>C[C:1]1=N[S:2][O:3]C(CS)C1
broken C1-O3; formed S2-O3
Ea = 171 ± 9 kJ/mol   reaction energy -134 ± 9 kJ/mol

C[C@]1(N=S)O[C@H:2]([CH2:3][SH:4])[CH2:1]1>>C[C@]1(N=S)O[C@H:2]([SH:4])[CH2:3][CH2:1]1
broken C1-C2, C3-S4; formed C1-C3, C2-S4
Ea = 356 ± 9 kJ/mol   reaction energy -72 ± 9 kJ/mol

CS[CH2:1][C@H:2]([C@@H](C)CCN)[NH2:3]>>CS/[CH:1]=[CH:2]/C(C)CCN.[NH3:3]
broken C1-H4, C2-N3; formed N3-H4
Ea = 295 ± 3 kJ/mol   reaction energy +62 ± 3 kJ/mol

CSC[C@@H](N)[C@@H](C)[CH2:1][CH2:2][NH2:3]>>CSC[C@@H](N)[C@@H](C)[CH:1]=[CH2:2].[NH3:3]
broken C1-H4, C2-N3; formed N3-H4
Ea = 313 ± 3 kJ/mol   reaction energy +59 ± 3 kJ/mol

CSC[C@H:1]([NH2:2])[C@H:3](C)CCN>>CSC[CH:1]=[NH:2].C[CH2:3]CCN
broken C1-C3, N2-H4; formed C3-H4
Ea = 422 ± 3 kJ/mol   reaction energy +78 ± 3 kJ/mol

O=C=[C:1]1[BH:2]C[CH:3]1[OH:4]>>O=C=[C:1]=[CH:3]C[BH:2][OH:4]
broken C1-B2, C3-O4; formed B2-O4
Ea = 118 ± 2 kJ/mol   reaction energy -82 ± 2 kJ/mol

B1C[CH:3]([OH:4])[C:2]1=C=[O:1]>>B(C[CH:3]=[O:4])[C:2]#C[OH:1]
broken C2-C3, O4-H5; formed O1-H5
Ea = 144 ± 2 kJ/mol   reaction energy +69 ± 2 kJ/mol

O=C=C1B[CH2:1][CH:2]1[OH:3]>>O=C=C1B[CH:1]=[CH:2]1.[OH2:3]
broken C1-H4, C2-O3; formed O3-H4
Ea = 254 ± 2 kJ/mol   reaction energy +99 ± 2 kJ/mol

O=C=C1B[CH2:1][CH:2]1[OH:3]>>O=C=C(B[CH3:1])[CH:2]=[O:3]
broken C1-C2, O3-H4; formed C1-H4
Ea = 315 ± 2 kJ/mol   reaction energy -97 ± 2 kJ/mol

C=[C:1]1[C@@H:2]2[CH2:3][C@:4]12CC>>C=[C:1]=[CH:2][C:4](CC)=[CH2:3]
broken C1-C4, C2-C3
Ea = 168 ± 1 kJ/mol   reaction energy -87 ± 1 kJ/mol

C=[C:1]1[C@@H:2]2[CH2:3][C@:4]12CC>>C=[C:1]=[C:4](CC)[CH:2]=[CH2:3]
broken C1-C2, C3-C4
Ea = 177 ± 1 kJ/mol   reaction energy -85 ± 1 kJ/mol

C[CH2:4][C@:3]12C[C@H:2]1C2=[CH2:1]>>C/[CH:4]=[C:3]1\C[CH:2]=C1[CH3:1]
broken C2-C3, C4-H5; formed C1-H5
Ea = 238 ± 1 kJ/mol   reaction energy -112 ± 1 kJ/mol

C[CH2:4][C@:3]12C[C@H:2]1C2=[CH2:1]>>C/[CH:4]=[C:3]1/C[CH:2]=C1[CH3:1]
broken C2-C3, C4-H5; formed C1-H5
Ea = 248 ± 1 kJ/mol   reaction energy -109 ± 1 kJ/mol

CC[C@:3]12C[C@H]1[C:2]2=[CH2:1]>>CC[C@@H:3]1C[C@H]1[C:2]#[CH:1]
broken C1-H4, C2-C3; formed C3-H4
Ea = 320 ± 8 kJ/mol   reaction energy -44 ± 1 kJ/mol

CC[C@]12C[C@H:2]1C2=[CH2:1]>>CCC12C[C:2]1=C2[CH3:1]
broken C2-H3; formed C1-H3
Ea = 364 ± 1 kJ/mol   reaction energy +73 ± 1 kJ/mol

F[CH:4](F)[CH:2](C[O-:1])[Br:3]>>F[C:4](F)=[CH:2]C[OH:1].[Br-:3]
broken C2-Br3, C4-H5; formed O1-H5
Ea = 84 ± 2 kJ/mol   reaction energy -95 ± 2 kJ/mol

[O-][CH2:1][CH:2](C(F)F)[Br:3]>>O=[CH:1][CH2:2]C(F)F.[Br-:3]
broken C1-H4, C2-Br3; formed C2-H4
Ea = 89 ± 2 kJ/mol   reaction energy -203 ± 3 kJ/mol

F[CH:2](F)C(Br)C[O-:1]>>F[C-:2](F)C(Br)C[OH:1]
broken C2-H3; formed O1-H3
Ea = 106 ± 2 kJ/mol   reaction energy +87 ± 2 kJ/mol

FC(F)[CH:2](Br)C[O-:1]>>FC(F)[C-:2](Br)C[OH:1]
broken C2-H3; formed O1-H3
Ea = 132 ± 2 kJ/mol   reaction energy +43 ± 2 kJ/mol

FC(F)[CH:2](C[O-:1])[Br:3]>>FC(F)[CH:2]1C[O:1]1.[Br-:3]
broken C2-Br3; formed O1-C2
Ea = 164 ± 2 kJ/mol   reaction energy -75 ± 3 kJ/mol

FC(F)C(Br)[CH2:2][O-:1]>>FC(F)C(Br)[CH-:2][OH:1]
broken C2-H3; formed O1-H3
Ea = 252 ± 2 kJ/mol   reaction energy +151 ± 2 kJ/mol